Calculated reaction energies (gas phase, no zero-point energy; products apart; from a machine-learned potential)

Reactions of COC(O)CC(C)=O

| product | reaction energy (kcal/mol) | kind |
|---|---|---|
| C=C(C)O.COC=O | 13.6 ± 0.3 |  |
| CC(=O)CC=O.CO | 18.8 ± 0.3 | loss of methanol |
| CO[C@@H]1C[C@@](C)(O)O1 | 14.4 ± 0.3 |  |
| C=C(C)O.CO[C]O | 57.0 ± 0.3 |  |
| C=C(O)CC(O)OC | 12.9 ± 0.3 | [1,3] hydrogen shift |
| COC(O)/C=C(\C)O | 14.2 ± 0.3 | [1,3] hydrogen shift |
| C.COC1CC(=O)O1 | 13.3 ± 0.3 | loss of methane |

---

Reactions of COC(O)Cc1ccc(C#N)cc1

| product | reaction energy (kcal/mol) | kind |
|---|---|---|
| CO.N#Cc1ccc(CC=O)cc1 | 17.0 ± 0.9 | loss of methanol |
| C=C1C=CC(C#N)=CC1.COC=O | 33.6 ± 0.9 |  |
| COC=O.Cc1ccc(C#N)cc1 | 1.3 ± 0.9 |  |